Computed barriers and reaction energies (gas phase, electronic energies; reactants and products apart; closed-shell steps only; from a machine-learned potential)

O[C@H]1NO[C@H]2C1=C[CH2:3][C:1]2=[S:2]>>O[C@H]1NO[C@H]2C1=C[C@@H:3]1[C@H:1]2[S:2]1
broken C3–H4; formed C1–H4, S2–C3
barrier 225 ± 3 kJ/mol, ΔE = -7 ± 3 kJ/mol

S=C1CC=C2[C@H]1O[NH:3][C@H:2]2[OH:1]>>S=C1CC=C2C1O[N:3]=[CH:2]2.[OH2:1]
broken O1–C2, N3–H4; formed O1–H4
barrier 228 ± 3 kJ/mol, ΔE = +6 ± 3 kJ/mol

O[C@H]1N[O:1][C@@H:2]2C(=S)[CH2:3]C=C12>>OC(N[OH:1])C1=[CH:2]C(=S)[CH:3]=C1
broken O1–C2, C3–H4; formed O1–H4
barrier 261 ± 3 kJ/mol, ΔE = -18 ± 3 kJ/mol

O[C@H:1]1NO[C@H]2C1=[CH:4]C[C:2]2=[S:3]>>O[C:1]1=C2[C@H](ON1)[C@@:2]1([SH:3])C[C@@H:4]21
broken C1–H5; formed C2–C4, S3–H5
barrier 277 ± 3 kJ/mol, ΔE = +157 ± 3 kJ/mol

---

BrC[CH:3]1C=[CH:4]S1.C[C:1]1=[CH:2]OC1F>>C[C@@:1]1([C@H:4]2C=[C:3](CBr)S2)[C@H](F)O[CH2:2]1
broken C3–H5; formed C1–C4, C2–H5
barrier 127 ± 4 kJ/mol, ΔE = -154 ± 4 kJ/mol

BrCC1S[CH:4]=[CH:3]1.FC1O[CH:2]=C1[CH3:1]>>F[C@@H]1O[C@@H:2]([C@@H:3]2[C@H](CBr)S[CH2:4]2)C1=[CH2:1]
broken C1–H5; formed C2–C3, H5–C4
barrier 141 ± 4 kJ/mol, ΔE = -132 ± 4 kJ/mol

---

CC(=N)[C:1]1(C)N[CH2:2]1>>CC(=N)[C-:1](C)[NH+]=[CH2:2]
broken C1–C2
barrier 184 ± 2 kJ/mol, ΔE = +37 ± 2 kJ/mol

CC1([C:1](C)=[NH:2])C[NH:3]1>>C[C@@]12C[N:3]1[C@@:1]2(C)[NH2:2]
broken N3–H4; formed C1–N3, N2–H4
barrier 202 ± 2 kJ/mol, ΔE = +81 ± 2 kJ/mol

CC(=[NH:1])[C:2]1(C)[CH2:3][NH:4]1>>C/C([NH2:1])=[C:2](\C)[CH:3]=[NH:4]
broken C2–N4, C3–H5; formed N1–H5
barrier 250 ± 9 kJ/mol, ΔE = -74 ± 2 kJ/mol

CC(=N)[C:1]1([CH3:2])C[NH:3]1>>CC(=N)[C:1](C[NH2:3])=[CH2:2]
broken C1–N3, C2–H4; formed N3–H4
barrier 291 ± 2 kJ/mol, ΔE = -35 ± 2 kJ/mol

C[C:1](=[NH:2])[C:3]1(C)CN1>>C[C:1]#[N:2].C[CH:3]1CN1
broken C1–C3, N2–H4; formed C3–H4
barrier 421 ± 2 kJ/mol, ΔE = +43 ± 2 kJ/mol

CC1([C:2]([CH3:1])=[NH:3])CN1>>CC1([C:2]#[N:3])CN1.[CH4:1]
broken C1–C2, N3–H4; formed C1–H4
barrier 425 ± 2 kJ/mol, ΔE = +34 ± 2 kJ/mol

---

CC[C@:1]12COCO[C@H:4]1[CH2:3][CH2:2]2>>CC[C:1](COCO[CH:4]=[CH2:3])=[CH2:2]
broken C1–C4, C2–C3
barrier 282 ± 9 kJ/mol, ΔE = +72 ± 2 kJ/mol

CC[C@@]12CC[C@@H]1O[CH2:1][O:2][CH2:3]2>>CC[C@@]1([CH:3]=[O:2])CC[C@@H]1O[CH3:1]
broken C1–O2, C3–H4; formed C1–H4
barrier 385 ± 9 kJ/mol, ΔE = +19 ± 2 kJ/mol

CC[C@]12COCO[C@H:3]1[CH2:2][CH2:1]2>>CCC1([CH3:1])COCO[C:3]1=[CH2:2]
broken C1–C2, C3–H4; formed C1–H4
barrier 443 ± 9 kJ/mol, ΔE = -23 ± 2 kJ/mol

---

CC(C)[C@]12CC[C@@]1(NO)[OH+:2][BH2-:1]2>>CC(C)[C@]1([BH2:1])CC[C@@]1(NO)[OH:2]
broken B1–O2
barrier 17 ± 3 kJ/mol, ΔE = +14 ± 3 kJ/mol

CC(C)[C@:2]12CC[C@@:3]1(NO)[OH+:4][BH2-:1]2>>CC(C)[C:2]1=[C:3](NO)CC1.[BH2:1][OH:4]
broken B1–C2, C3–O4
barrier 97 ± 3 kJ/mol, ΔE = -48 ± 3 kJ/mol

CC(C)[C@@]12[BH2-][OH+:3][C@:2]1(NO)[CH2:1]C2>>CC(C)C1(C[CH3:1])[BH2-][O:3]/[C:2]1=[NH+]/O
broken C1–C2, O3–H4; formed C1–H4
barrier 268 ± 3 kJ/mol, ΔE = -94 ± 3 kJ/mol

CC(C)[C@]12C[CH2:2][C@@:3]1([NH:5][OH:6])[OH+:4][BH2-:1]2>>CC(C)C(C[CH2:2][OH:6])([BH2:1])[C:3]([OH:4])=[NH:5]
broken B1–O4, C2–C3, N5–O6; formed C2–O6
barrier 295 ± 9 kJ/mol, ΔE = -163 ± 3 kJ/mol

---

C=[C:1]=C(C(=O)O)/C(O)=[CH:2]/C>>C=[C:1]1C(C(=O)O)=C(O)[CH:2]1C
formed C1–C2
barrier 115 ± 2 kJ/mol, ΔE = -54 ± 2 kJ/mol

C/C=[C:3](/[C:2](=C=[CH2:1])C(=O)O)[OH:4]>>CC=[C:3]=[O:4].O=C(O)[C:2]#C[CH3:1]
broken C2–C3, O4–H5; formed C1–H5
barrier 234 ± 2 kJ/mol, ΔE = +99 ± 2 kJ/mol

C=C=C(/C([OH:3])=[CH:4]/C)[C:1](O)=[O:2]>>C=C=C1C(=[O:3])[CH:4](C)[C:1]1(O)[OH:2]
broken O3–H5; formed C1–C4, O2–H5
barrier 245 ± 2 kJ/mol, ΔE = +85 ± 2 kJ/mol

O=C(O)C(=[C:2]=[CH2:1])/[C:3](O)=C/[CH3:4]>>O=C(O)C1=[C:2]([CH3:1])[C:3]1(O)C=[CH2:4]
broken C4–H5; formed C1–H5, C2–C3
barrier 266 ± 2 kJ/mol, ΔE = +82 ± 2 kJ/mol